Calculated barriers for different R in [R]CC(=O)Cl with acetic acid (addition) (gas phase, no zero-point energy; relative to separate molecules; lowest routes found; machine-learned potential, ±0.8 kcal/mol)

R = difluoromethyl: CC(=O)O.O=C(Cl)CC(F)F → CC(O)(O)O/C(Cl)=C\C(F)F

| R | barrier relative to R = H (kcal/mol) | reaction energy (kcal/mol) |
|---|---|---|
| acetyl | -7.3 | +14.6 |
| difluoromethyl | -4.1 | +22.9 |
| trifluoromethyl | -3.9 | +21.6 |
| methoxy | -2.6 | +20.8 |
| fluoromethyl | -2.0 | +20.4 |
| methoxymethyl | -0.3 | +18.9 |
| H | 0.0 | +25.5 |
(R = H: 42.5 kcal/mol)